Addition, calculated (gas phase, no zero-point energy; relative to separate molecules; closed-shell steps only)

barrier, reaction energy in eV
CC1=NC1CS.NNC(N)=S | C[C@]1(SC(=N)NN)N[C@@H]1CS | 0.55 ± 0.03 | -0.53 ± 0.03
NC(S)OC=O.O=CC(=S)N=O | O=CO[C@H](S)N[C@H](O)C(=S)N=O | 1.41 ± 0.09 | -0.63 ± 0.09
FC1=CC(F)P1.N=CCC(F)F | FC1=CC(F)P1NCCC(F)F | 1.88 ± 0.04 | -1.37 ± 0.04
C1NC2=[PH]3NC123.CN1OSC1=O | CN1OSC1OP12=C3NCC31N2 | 1.90 ± 0.04 | -0.60 ± 0.04
CC1=NC1CS.NNC(N)=S | C[C@]1([C@@](N)(S)NN)N=C1CS | 2.22 ± 0.03 | +0.15 ± 0.03
CC1CNCS1.OC(O)=CCP | CC1CN(C(O)(O)CCP)CS1 | 2.30 ± 0.04 | -0.94 ± 0.04